Lowest calculated barriers found (gas phase, no zero-point energy; reactants and products apart; closed-shell steps only; ±0.8 kcal/mol)

C#CC(S)N=N.CN1C2=COC=C21
1. CN1C2=C1[C@@H]1C=C([C@@H](S)N=N)[C@H]2O1; reaction energy -41.3 kcal/mol   barrier 9.1 kcal/mol  ([4+2] cycloaddition)
2. C#CC(S)/N=N\C1OC=C2[C-]1[NH+]2C; reaction energy +11.2 kcal/mol   barrier 39.1 kcal/mol  (addition)


CC(Br)OC=O.NC1=CCC=C1
1. C[C@@H](Br)O[C@H]1O[C@@H]2C=C(N)[C@H]1C2; reaction energy +0.6 kcal/mol   barrier 19.6 kcal/mol  ([4+2] cycloaddition)
2. C[C@@H](Br)O[C@@H](O)[C@@H]1CC=CC1=N; reaction energy -10.7 kcal/mol   barrier 30.3 kcal/mol  (addition)
3. C[C@@H](Br)OC(=O)[C@@H]1C=C(N)CC1; reaction energy -28.4 kcal/mol   barrier 36.8 kcal/mol  (addition)
4. CC(Br)OCOC1(N)C=CC=C1; reaction energy +11.9 kcal/mol   barrier 48.5 kcal/mol  (addition)
5. NC1=C[C@@H](C[C@H](Br)OC=O)CC1; reaction energy -17.9 kcal/mol   barrier 53.8 kcal/mol  (addition)
6. C[C@@](Br)(OC=O)[C@@H]1CCC=C1N; reaction energy -18.9 kcal/mol   barrier 83.5 kcal/mol  (addition)


C/C=C(\NC)C(C)CCNN
1. C/C=C(\NC)C(C)CC=N.N; reaction energy -12.3 kcal/mol   barrier 84.9 kcal/mol  (loss of ammonia)